Calculated relative energies of isomers, kJ/mol (electronic energies, gas phase; best shapes found; ±2 kJ/mol)

N=C1CCCN1CF  0
NC1=CCCN1CF  48
[NH-]C1=CCC[NH+]1CF  210